Loss of hydrogen, calculated (electronic energies, gas phase; products apart; closed-shell steps only; machine-learned potential)

reaction energy, barrier in kcal/mol
C[SiH2][C@@H](C)[C@@H](C)ON → C[C@H]1ON[Si@H](C)[C@H]1C.[H][H]: +3.2 ± 0.6, 49.0 ± 0.6
CCC1CC2([SiH3])N(C)[O+]2[BH-]1C → C=N[C@@]1([SiH3])C[C@@H](CC)B(C)O1.[H][H]: -59.9 ± 0.8, 13.4 ± 0.8
BC[C@@](C)(OC)[C@H](C)F → C[C@H](F)[C@@]1(C)CBCO1.[H][H]: +5.1 ± 0.6, 23.7 ± 0.6
CNC(F)(F)C(C)(C)C → CN1CC(C)(C)C1(F)F.[H][H]: +40.8 ± 0.6, 115.1 ± 2.1
CC1CNOP1 → CC(C=N)P=O.[H][H]: -0.6 ± 0.4, 40.4 ± 0.4
CC(C)([SiH3])CO → CC(C)([SiH3])C=O.[H][H]: +22.5 ± 0.4, 88.5 ± 0.4